Substituent effects on [R]CS(=O)(=O)Cl with methylborane (addition), computed (gas phase, electronic energies; relative to separate molecules; lowest routes found; machine-learned potential, ±0.7 kcal/mol)

R = trifluoromethyl: BC.O=S(=O)(Cl)CC(F)(F)F → CBO[SH](=O)(Cl)CC(F)(F)F

| R | barrier (kcal/mol) | reaction energy (kcal/mol) |
|---|---|---|
| phenoxy | 9.5 | -4.5 |
| difluoromethyl | 17.3 | +3.4 |
| trifluoromethyl | 18.0 | +0.4 |
| dimethylphosphino | 18.8 | +5.9 |
| cyanomethyl | 22.6 | -6.1 |